Calculated reaction path (gas phase, no zero-point energy; from a machine-learned potential, ±0.03 eV)

O=C(COC(F)(F)F)C1CO1 → O=CCC(=O)COC(F)(F)F

16
reactant, positions in Å
C 0.688 0.527 -0.807
C -0.452 -0.293 -0.246
O 1.298 0.227 -1.802
C 1.005 1.777 -0.052
C 1.396 1.698 1.361
O 0.092 2.132 0.988
O -0.522 -1.502 -0.983
C -1.523 -2.317 -0.621
F -2.724 -1.746 -0.767
F -1.477 -3.393 -1.377
F -1.436 -2.695 0.661
H -0.295 -0.491 0.815
H -1.373 0.284 -0.344
H 1.381 2.592 -0.656
H 1.441 0.734 1.850
H 2.042 2.469 1.757

16
transition state, 2.49 eV above the reactant
C 0.732 0.545 -0.863
C -0.420 -0.258 -0.291
O 1.108 0.388 -2.015
C 1.442 1.472 -0.006
C 1.132 1.683 1.426
O -0.212 1.687 1.626
O -0.550 -1.432 -1.086
C -1.591 -2.207 -0.760
F -2.762 -1.577 -0.895
F -1.589 -3.258 -1.554
F -1.534 -2.635 0.508
H -0.234 -0.520 0.751
H -1.331 0.338 -0.333
H 2.188 2.077 -0.505
H 1.693 0.998 2.080
H 1.469 2.702 1.693

16
product, -0.92 eV relative to the reactant
C 0.789 0.430 -0.691
C -0.234 -0.485 -0.054
O 1.054 0.385 -1.865
C 1.490 1.404 0.236
C 0.594 2.322 1.030
O -0.606 2.225 1.100
O -0.493 -1.559 -0.947
C -1.576 -2.284 -0.640
F -2.703 -1.566 -0.684
F -1.675 -3.270 -1.509
F -1.507 -2.809 0.591
H 0.144 -0.865 0.898
H -1.132 0.100 0.142
H 2.178 2.007 -0.357
H 2.096 0.848 0.959
H 1.125 3.123 1.571

Changing bonds at start, saddle and product (Å; atoms numbered as listed): C4–O6 1.43, 2.33, 2.41; C5–H15 1.08, 1.10, 2.11; C4–H15 2.21, 2.15, 1.10


CC1CN1C(C)(F)F → [CH2-]/[N+](=C\C)C(C)(F)F (ring opening)

17
reactant, positions in Å
C -1.250 -0.714 1.162
C -0.721 -1.131 -0.184
C 0.643 -1.696 -0.341
N 0.309 -0.402 -0.928
C 0.927 0.767 -0.426
C 0.077 1.995 -0.588
F 1.314 0.665 0.896
F 2.097 0.921 -1.099
H -1.931 0.133 1.072
H -1.817 -1.543 1.585
H -0.457 -0.449 1.854
H -1.482 -1.506 -0.857
H 0.837 -2.483 -1.055
H 1.270 -1.687 0.539
H 0.635 2.860 -0.242
H -0.831 1.893 -0.001
H -0.178 2.113 -1.636

17
transition state, 2.13 eV above the reactant
C -1.420 -1.069 1.232
C -0.931 -0.709 -0.138
C 1.016 -1.579 -0.102
N 0.388 -0.401 -0.414
C 0.981 0.882 -0.402
C 0.078 1.965 -0.912
F 1.391 1.198 0.873
F 2.127 0.829 -1.123
H -2.215 -0.380 1.534
H -1.834 -2.075 1.292
H -0.606 -1.001 1.952
H -1.661 -0.538 -0.923
H 0.801 -2.424 -0.733
H 1.724 -1.650 0.715
H 0.625 2.903 -0.887
H -0.802 2.044 -0.281
H -0.220 1.741 -1.933

17
product, 1.21 eV relative to the reactant
C -1.630 -1.571 0.675
C -0.999 -0.328 0.192
C 1.177 -1.323 0.370
N 0.342 -0.305 0.080
C 0.985 0.962 -0.281
C 0.127 1.987 -0.967
F 1.503 1.492 0.851
F 2.040 0.678 -1.078
H -2.707 -1.454 0.739
H -1.409 -2.419 0.013
H -1.248 -1.849 1.666
H -1.552 0.542 -0.096
H 0.758 -2.245 0.720
H 2.231 -1.164 0.263
H 0.790 2.799 -1.254
H -0.630 2.371 -0.293
H -0.334 1.563 -1.853

Changing bonds at start, saddle and product (Å; atoms numbered as listed): C2–C3 1.49, 2.13, 2.40